Calculated reactions and barriers (gas phase, no zero-point energy; relative to the pair in contact; products in contact; from a machine-learned potential)

O=[N+:1]=[O:2].OCOC[SiH3:3]>>O=[NH+:1][O:2][SiH2:3]COCO
broken Si3-H4; formed N1-H4, O2-Si3
ΔE -244 ± 2 kJ/mol, activation energy 38 ± 2 kJ/mol

O=[N+:2]=[O:3].OCO[CH2:1][SiH3:4]>>O=[N+:2]([CH2:1]OCO)[O:3][SiH3:4]
broken C1-Si4; formed C1-N2, O3-Si4
ΔE -267 ± 3 kJ/mol, activation energy 85 ± 9 kJ/mol

O=[N+]=[O:2].OCO[CH2:1][SiH3:3]>>O=N[O:2][SiH3:3].OC[O+]=[CH2:1]
broken C1-Si3; formed O2-Si3
ΔE -205 ± 3 kJ/mol, activation energy 97 ± 9 kJ/mol

O=[N+]=[O:2].OCO[CH2:1][SiH3]>>O=N[OH:2].OC/[O+]=[CH:1]/[SiH3]
broken C1-H3; formed O2-H3
ΔE -168 ± 2 kJ/mol, activation energy 100 ± 3 kJ/mol

O=[N+]=[O:1].O[CH2:2]OC[SiH3]>>O=N[OH:1].[OH+]=[CH:2]OC[SiH3]
broken C2-H3; formed O1-H3
ΔE -228 ± 2 kJ/mol, activation energy 122 ± 9 kJ/mol